Computed reactant, transition state and product (gas phase, no zero-point energy; ±0.7 kcal/mol)

CC(=N)C1CCCC(C)=N1 → CC#N.CC1CCCC=N1

Reactant (Å):
C 2.493 -0.888 1.778
C 1.507 -0.926 0.647
N 1.893 -1.308 -0.504
C 0.086 -0.493 0.987
C 0.010 1.032 1.136
C 0.047 1.681 -0.237
C -1.144 1.180 -1.038
C -1.381 -0.301 -0.865
C -2.351 -0.918 -1.828
N -0.850 -1.051 0.021
H 3.497 -1.041 1.391
H 2.261 -1.683 2.489
H 2.452 0.054 2.322
H 1.098 -1.331 -1.142
H -0.159 -0.953 1.947
H -0.927 1.287 1.637
H 0.821 1.392 1.768
H 0.028 2.767 -0.161
H 0.976 1.408 -0.741
H -2.058 1.695 -0.727
H -1.031 1.389 -2.104
H -3.303 -0.386 -1.797
H -1.974 -0.840 -2.848
H -2.510 -1.964 -1.581

Transition state (Å), 48.5 kcal/mol above it:
C 2.346 -1.175 1.631
C 1.445 -0.915 0.478
N 1.511 -0.945 -0.723
C -0.229 -0.301 1.232
C 0.000 1.205 1.225
C 0.075 1.775 -0.186
C -0.975 1.126 -1.081
C -1.041 -0.390 -0.893
C -1.960 -1.092 -1.865
N -1.057 -0.897 0.376
H 3.340 -1.438 1.280
H 1.942 -1.991 2.227
H 2.405 -0.294 2.267
H 0.159 -0.740 -1.122
H -0.211 -0.753 2.222
H -0.839 1.647 1.768
H 0.898 1.455 1.794
H -0.060 2.857 -0.163
H 1.063 1.584 -0.602
H -1.969 1.527 -0.859
H -0.772 1.351 -2.128
H -2.977 -0.704 -1.774
H -1.634 -0.932 -2.893
H -1.978 -2.159 -1.658

Product (Å), at 4.1 kcal/mol:
C 2.230 -2.171 1.129
C 2.603 -1.018 0.319
N 2.878 -0.102 -0.330
C -0.307 0.387 1.426
C -0.089 1.826 1.048
C -0.059 2.018 -0.460
C -1.129 1.139 -1.088
C -0.861 -0.324 -0.761
C -1.994 -1.225 -1.220
N -0.628 -0.581 0.666
H 2.731 -3.061 0.762
H 1.150 -2.297 1.082
H 2.521 -1.999 2.163
H 0.059 -0.631 -1.271
H -0.168 0.143 2.480
H -0.889 2.417 1.505
H 0.840 2.161 1.514
H -0.206 3.067 -0.715
H 0.920 1.720 -0.841
H -2.116 1.413 -0.698
H -1.161 1.267 -2.170
H -2.910 -0.978 -0.682
H -2.174 -1.099 -2.287
H -1.758 -2.269 -1.022

Bond lengths, start to saddle to product (Å; atoms in order): C2-C4 1.52, 1.94, 3.42; N3-H14 1.02, 1.43, 3.02; C8-H14 2.70, 1.27, 1.10